Isomers, calculated energies in kcal/mol (gas phase, no zero-point energy; best shapes found; from a machine-learned potential, ±0.5 kcal/mol)

isomer,energy
C=N/C=C(\O)C#N,0.0
N#CC1=CNCO1,1.0
C=[NH+]/C=C(\[O-])C#N,9.7
N#CC1[CH-][NH+]=CO1,36.3